Calculated reactions, lowest barriers found (gas phase, electronic energies; relative to separate molecules; products apart, ions in contact; closed-shell steps only; machine-learned potential)

reaction, barrier, reaction energy (eV)
O=C(Cl)COC(F)(F)F.c1cc[nH]c1 -> FC(F)(F)OC[C@@]1(Cl)O[C@@H]2C=C[C@H]1N2 | 1.14 ± 0.04 | 0.74 ± 0.04
O=C(Cl)COC(F)(F)F.c1cc[nH]c1 -> O[C@@](Cl)(COC(F)(F)F)[C@@H]1C=CN=C1 | 2.15 ± 0.04 | 0.22 ± 0.04
O=C(Cl)COC(F)(F)F.c1cc[nH]c1 -> FC(F)(F)OC[C@@H](Cl)O[C@@H]1C=CN=C1 | 3.22 ± 0.05 | 0.96 ± 0.04
O=C(Cl)CC1CO1.[SiH4] -> O=CCC1CO1.[SiH3]Cl | 1.56 ± 0.02 | -1.07 ± 0.02
O=C(Cl)CC1CO1.[SiH4] -> [SiH3]O[C@@H](Cl)C[C@@H]1CO1 | 1.83 ± 0.02 | -1.54 ± 0.02
O=C(Cl)CC1CO1.[SiH4] -> CC(CC(=O)Cl)O[SiH3] | 2.37 ± 0.03 | -2.92 ± 0.02
O=C(Cl)CC1CO1.[SiH4] -> O=C(Cl)CCCO[SiH3] | 2.44 ± 0.03 | -2.84 ± 0.02
O=C(Cl)Cc1ccncc1.[SiH4] -> [SiH3]OC(Cl)Cc1ccncc1 | 1.68 ± 0.03 | -1.54 ± 0.03
O=C(Cl)Cc1ccncc1.[SiH4] -> O=C(Cl)CC1=CCN=CC1[SiH3] | 1.81 ± 0.04 | 0.04 ± 0.03
O=C(Cl)Cc1ccncc1.[SiH4] -> O=C(Cl)CC1=CC([SiH3])N=CC1 | 1.91 ± 0.04 | 0.05 ± 0.03
O=C(Cl)Cc1ccncc1.[SiH4] -> O=C(Cl)CC1C=CN([SiH3])C=C1 | 2.30 ± 0.03 | -0.58 ± 0.03
CS(=O)(=O)CC(=O)Cl.[SiH4] -> CS(=O)(=O)CC=O.[SiH3]Cl | 1.68 ± 0.03 | -1.20 ± 0.03
CS(=O)(=O)CC(=O)Cl.[SiH4] -> CS(=O)(=O)CC(Cl)O[SiH3] | 1.72 ± 0.03 | -1.62 ± 0.03
CS(=O)(=O)CC(=O)Cl.[SiH4] -> C[SH](=O)(CC(=O)Cl)O[SiH3] | 1.82 ± 0.03 | 1.06 ± 0.03
CS(=O)(=O)CC(=O)Cl.[SiH4] -> CS(=O)(O)([SiH3])CC(=O)Cl | 3.19 ± 0.03 | 1.96 ± 0.03
COc1ccc(CC(=O)Cl)cc1.[SiH4] -> COc1ccc(CC(Cl)O[SiH3])cc1 | 1.69 ± 0.04 | -1.49 ± 0.04
COc1ccc(CC(=O)Cl)cc1.[SiH4] -> COC1=CCC(CC(=O)Cl)=CC1[SiH3] | 2.03 ± 0.04 | 0.03 ± 0.04
COc1ccc(CC(=O)Cl)cc1.[SiH4] -> CO[C@H]1C=C[C@@]([SiH3])(CC(=O)Cl)C=C1 | 2.30 ± 0.04 | 0.48 ± 0.04
COc1ccc(CC(=O)Cl)cc1.[SiH4] -> CO[SiH3].O=C(Cl)Cc1ccccc1 | 2.38 ± 0.04 | -1.42 ± 0.04
COc1ccc(CC(=O)Cl)cc1.[SiH4] -> COC1=CC=C(CC(=O)Cl)CC1[SiH3] | 3.00 ± 0.10 | -0.02 ± 0.04
C=CCCC(=O)Cl.[SiH4] -> C=CCCC=O.[SiH3]Cl | 1.57 ± 0.02 | -1.04 ± 0.02
C=CCCC(=O)Cl.[SiH4] -> C=CCCC(Cl)O[SiH3] | 1.73 ± 0.02 | -1.46 ± 0.02
C=CCCC(=O)Cl.[SiH4] -> C[C@@H]1CC[C@]1(Cl)O[SiH3] | 1.97 ± 0.03 | -1.51 ± 0.02
O=C(Cl)CC(F)F.[SiH4] -> O=CCC(F)F.[SiH3]Cl | 1.75 ± 0.03 | -1.10 ± 0.02
O=C(Cl)CC(F)F.[SiH4] -> FC(F)CC(Cl)O[SiH3] | 1.91 ± 0.02 | -1.56 ± 0.02
O=C(Cl)CC(F)F.[SiH4] -> Cl.O=C([SiH3])CC(F)F | 2.19 ± 0.02 | 0.08 ± 0.02
O=C(Cl)CBr.[SiH4] -> O=CCBr.[SiH3]Cl | 1.61 ± 0.02 | -1.16 ± 0.02
O=C(Cl)CBr.[SiH4] -> [SiH3]OC(Cl)CBr | 1.70 ± 0.02 | -1.58 ± 0.02
O=C(Cl)COC(F)(F)F.[SiH4] -> O=CCOC(F)(F)F.[SiH3]Cl | 1.59 ± 0.03 | -1.14 ± 0.03
O=C(Cl)COC(F)(F)F.[SiH4] -> FC(F)(F)OCC(Cl)O[SiH3] | 1.62 ± 0.03 | -1.61 ± 0.03
CC(=O)Cl.[SiH4] -> CC=O.[SiH3]Cl | 1.58 ± 0.02 | -1.05 ± 0.02
CC(=O)Cl.[SiH4] -> CC(Cl)O[SiH3] | 1.73 ± 0.02 | -1.46 ± 0.02
CC(=O)Cl.[SiH4] -> CC(=O)[SiH3].Cl | 2.10 ± 0.02 | 0.15 ± 0.02
C=C(C)CC(=O)Cl.CN(C)C -> CN(C)CC(C)(C)CC(=O)Cl | 2.58 ± 0.09 | -1.01 ± 0.03
CC(=O)CC(=O)Cl.CN(C)C -> C/C([O-])=C\C(=O)Cl.C[NH+](C)C | 0.18 ± 0.03 | 0.06 ± 0.03
CC(=O)CC(=O)Cl.CN(C)C -> C.CN(C)CC(=O)CC(=O)Cl | 3.72 ± 0.03 | -0.12 ± 0.03